Lowest calculated barriers found (gas phase, no zero-point energy; reactants and products apart; ±3 kJ/mol)

# CC[C@@](O)(OC)[C@@H](C)CF
- CCC(=O)C(C)CF.CO: ΔE 51 kJ/mol, activation energy 194 kJ/mol  (loss of methanol)
- CC/C(O)=C(\C)CF.CO: ΔE 96 kJ/mol, activation energy 280 kJ/mol  (loss of methanol)
- C=C(C)C(O)(CC)OC.F: ΔE 52 kJ/mol, activation energy 284 kJ/mol  (loss of hydrogen fluoride)
- C/C=C(\O)C(C)CF.CO: ΔE 92 kJ/mol, activation energy 298 kJ/mol  (loss of methanol)
- CCC(=O)OC.CCCF: ΔE -7 kJ/mol, activation energy 352 kJ/mol


# CC1=NC1CS.CPC1(C)BC1
- C[C@@H](/N=C/CS)P(C)[C@@]1(C)BC1: ΔE -160 kJ/mol, activation energy 213 kJ/mol